Calculated reactions, lowest barriers found (gas phase, electronic energies; relative to the pair in contact; products in contact; from a machine-learned potential)

C=[N+]([O-])[O-].N=C=NCBr
1. C=NC(=N)O[N+](=C)[O-].[Br-]; activation energy 27 ± 3 kJ/mol, reaction energy -27 ± 3 kJ/mol

C=[N+]([O-])[O-].COCC1CO1
1. COCC([O-])CC[N+](=O)[O-]; activation energy 82 ± 3 kJ/mol, reaction energy -89 ± 3 kJ/mol
2. COCC(C[O-])C[N+](=O)[O-]; activation energy 94 ± 3 kJ/mol, reaction energy -72 ± 3 kJ/mol
3. C=[N+]([O-])OCC([O-])COC; activation energy 101 ± 3 kJ/mol, reaction energy 17 ± 3 kJ/mol
4. C=[N+]([O-])OC(C[O-])COC; activation energy 123 ± 3 kJ/mol, reaction energy 39 ± 3 kJ/mol
5. C=[N+]([O-])O.CO/C=C/C[O-]; activation energy 162 ± 3 kJ/mol, reaction energy 100 ± 3 kJ/mol
6. C=CCOC.C=O.O=N[O-]; activation energy 175 ± 3 kJ/mol, reaction energy -84 ± 3 kJ/mol
7. C=[N+]([O-])OCC1CO1.C[O-]; activation energy 218 ± 3 kJ/mol, reaction energy 169 ± 3 kJ/mol
8. C=[N+]([O-])O.COC/C=C/[O-]; activation energy 228 ± 9 kJ/mol, reaction energy -35 ± 3 kJ/mol
9. COCC([O-])OCCN=O; activation energy 293 ± 3 kJ/mol, reaction energy -93 ± 3 kJ/mol